Calculated barriers (gas phase, electronic energies; closed-shell steps only; machine-learned potential)

# CC/C=C(/F)NCC

| product | barrier (eV) |
|---|---|
| C=C.CCCC(=N)F | 2.24 ± 0.03 |
| CCC=C=NCC.F | 2.34 ± 0.02 |
| C/C=C\C(F)=N\CC.[H][H] | 2.68 ± 0.02 |
| CCC/C(F)=N/CC | 2.70 ± 0.02 |
| C.C=C/C(F)=N/CC | 2.90 ± 0.02 |
| C=C.CC/C=C(\N)F | 3.47 ± 0.02 |

# C[C@@H](F)[C@H](C=O)OCN

| product | barrier (eV) |
|---|---|
| C[C@@H](F)[C@H]1OCN[C@@H]1O | 1.55 ± 0.03 |
| C[C@@H](F)[C@H]1OCN[C@H]1O | 1.65 ± 0.03 |
| C=N.C[C@@H](F)[C@@H](O)C=O | 2.21 ± 0.03 |
| CC(F)/C=C/O.NC=O | 2.52 ± 0.03 |
| C=CC(C=O)OCN.F | 2.77 ± 0.03 |
| CC(F)/C(=C\O)OCN | 3.28 ± 0.03 |

# CN1[C@H]2CC[C@]1(C)CC2

| product | barrier (eV) |
|---|---|
| C=C1CCC(NC)CC1 | 3.37 ± 0.03 |

# CC(C)(OC(N)(N)Br)SC#N

| product | barrier (eV) |
|---|---|
| CC(C)=O.N#C[S-].NC(=[NH2+])Br | 0.66 ± 0.03 |
| CC(C)(O)SC#N.N=C(N)Br | 1.46 ± 0.04 |
| C=C(C)OC(N)(N)Br.N=C=S | 1.66 ± 0.03 |

# O=CC1=C(SC=S)CC(F)O1

| product | barrier (eV) |
|---|---|
| F[C@@H]1CC2=[S+][C@@H]([S-])OC=C2O1 | 1.03 ± 0.03 |
| FC1CC(=S)/C(=C\OC=S)O1 | 1.27 ± 0.03 |
| O=C[C@@]1(C=S)O[C@@H](F)CC1=S | 1.87 ± 0.03 |
| O=[C-]C1=C([S+]2CS2)CC(F)O1 | 2.08 ± 0.04 |
| F.O=Cc1occc1SC=S | 2.30 ± 0.03 |

# N/C=C\CF

| product | barrier (eV) |
|---|---|
| C=CC=N.F | 1.20 ± 0.02 |

# N/C=C/OC(F)(F)F

| product | barrier (eV) |
|---|---|
| N=CCOC(F)(F)F | 2.70 ± 0.03 |
| C#CN.OC(F)(F)F | 3.41 ± 0.02 |
| N/C=C/F.O=C(F)F | 3.42 ± 0.03 |
| C#CN.F.O=C(F)F | 3.46 ± 0.02 |
| NC(F)/C=[O+]\[C-](F)F | 3.77 ± 0.02 |

# CC(=O)N/C=C\N

| product | barrier (eV) |
|---|---|
| C/C(O)=N\C=C/N | 1.92 ± 0.02 |
| CC1(O)NC=CN1 | 2.02 ± 0.02 |
| C/C(O)=N/CC=N | 2.90 ± 0.02 |
| C=C(O)N/C=C\N | 2.99 ± 0.02 |
| CC=O.N=CC=N | 3.22 ± 0.02 |
| C=C=O.N=CCN | 3.78 ± 0.02 |